[R]CF with dimethylborane: computed barriers for 5 substituents R (gas phase, electronic energies; reactants and products apart; lowest routes found; from a machine-learned potential, ±0.02 eV)

R = methylsulfonyl: CBC.CS(=O)(=O)CF → C.CBC(F)S(C)(=O)=O

| R | barrier (eV) | reaction energy (eV) |
|---|---|---|
| silyl | 1.50 | -0.25 |
| H | 1.60 | -0.07 |
| tert-butyl | 1.68 | 0.03 |
| methylsulfonyl | 1.69 | -0.17 |
| dihydroxyboryl | 1.90 | -0.13 |